Loss of formaldehyde: 21 computed examples (gas phase, no zero-point energy; products apart; closed-shell steps only; from a machine-learned potential)

barrier, reaction energy in kJ/mol
COCC(O)(OC)C(C)=O>>C=O.COC/C(O)=C(/C)O  252 ± 2  124 ± 2
COC(C)(O)C(C)(C)C>>C=O.CC(O)C(C)(C)C  383 ± 8  78 ± 2
COC(C)(O)c1cccs1>>C/C(O)=C1/CC=CS1.C=O  245 ± 3  141 ± 3
CCC[C@@H](C)[C@](C)(Cl)OCO>>C=O.CCC[C@@H](C)[C@@](C)(O)Cl  203 ± 3  62 ± 3
N/C(Br)=C(\N)CCO>>C=C(N)C(N)Br.C=O  155 ± 2  76 ± 2
COCC(O)(OC)C(C)=O>>C=O.COC/C(O)=C(\C)O  260 ± 2  106 ± 2
COC(C)(O)c1ccncc1>>C/C(O)=C1\C=CN=CC1.C=O  271 ± 3  182 ± 3
C=C/C=N\C(C)OC>>C=CC/N=C\C.C=O  241 ± 3  75 ± 2
OCCN(CO)SS>>C=O.OCCNSS  217 ± 2  84 ± 2
COC(O)(CC#N)CCO>>C=O.COC(C)(O)CC#N  414 ± 3  76 ± 3
COC(O)(Cc1cccs1)OC>>C=O.COC(O)Cc1cccs1  351 ± 4  80 ± 4
C=C(C)C(O)(CC)OC>>C=O.CCC(O)=C(C)C  210 ± 2  65 ± 2
C=C(BCC)C(C)CO>>C=C(BCC)CC.C=O  382 ± 3  80 ± 3
CC(=O)C(C)(P)CO>>C=O.CC(=O)C(C)P  389 ± 2  76 ± 2
COC(O)(C#N)CC1CCC1>>C=O.N=C=C(O)CC1CCC1  262 ± 3  186 ± 3
CC#CC(C)(O)OC>>C=O.CC=C=C(C)O  202 ± 2  66 ± 1
COC(C)(O)C(C)=O>>C/C(O)=C(\C)O.C=O  242 ± 1  114 ± 1
C=C(C)C(C)(O)OC>>C=O.CC(C)=C(C)O  205 ± 1  63 ± 1
OCC1C=CC(Br)(Br)O1>>BrC1(Br)CC=CO1.C=O  230 ± 3  103 ± 3
CCC(CO)C1=CC1>>C=O.CCC=C1CC1  168 ± 1  24 ± 1
C=C(C)CC(O)(OC)c1ccco1>>C=C(C)C/C(O)=C1/CC=CO1.C=O  248 ± 2  139 ± 2